Calculated reactions (gas phase, no zero-point energy; relative to separate molecules; closed-shell steps only; machine-learned potential)

# CC(C)(C)SC1CCOCO1
* CC(C)(C)S/C=C/COCO, barrier 70.9 ± 0.8 kcal/mol

* * *

# CNNC#CN.P[SiH]1CC1
* CNN[C]C(N)P[SiH]1CC1, barrier 17.6 ± 0.8 kcal/mol  (addition)
* CNN[C]C(N)[Si]1(P)CC1, barrier 24.6 ± 0.8 kcal/mol  (addition)
* CNNC([C]N)[Si]1(P)CC1, barrier 26.5 ± 0.7 kcal/mol  (addition)

* * *

# C/C(=C\N=O)CCl
* CC1(CCl)C=NO1, barrier 37.6 ± 0.5 kcal/mol  (ring closure (ring of 4))
* ClCC1C=NOC1, barrier 58.0 ± 0.5 kcal/mol
* C=C(C)C(Cl)N=O, barrier 58.7 ± 2.1 kcal/mol  ([1,3] shift of a group)
* CC(=C=NO)CCl, barrier 62.0 ± 0.5 kcal/mol  ([1,3] hydrogen shift)
* CC(=C/Cl)/C=N/O, barrier 78.9 ± 0.5 kcal/mol  ([1,5] hydrogen shift)

* * *

# CCN(PC)C(C)(C)O
* CC(C)=O.CCNPC, barrier 44.3 ± 0.7 kcal/mol  (loss of acetone)
* CC(C)=O.CC/N=P/C.[H][H], barrier 61.7 ± 0.7 kcal/mol
* C.CCN(PC)C(C)=O, barrier 73.4 ± 0.6 kcal/mol  (loss of methane)
* C=C.CPNC(C)(C)O, barrier 74.6 ± 0.6 kcal/mol  (loss of ethylene)

* * *

# CC(=O)c1c[n+](C)[c-]n1C
* CC(=O)c1cnc(C)n1C, barrier 61.3 ± 0.7 kcal/mol  ([1,2] shift of a group)
* CC1=C2C(O1)N(C)[C]N2C, barrier 68.9 ± 0.7 kcal/mol  (ring closure (ring of 4))
* C=C=O.Cn1[c-][n+](C)cc1, barrier 82.3 ± 0.7 kcal/mol  (loss of ketene)
* C/N=C1\C=C(C(C)=O)N1C, barrier 85.6 ± 0.7 kcal/mol  ([1,2] shift of a group)

* * *

# Cc1sccc1C#CC=O
* C=c1sccc1=C=CC=O, barrier 49.8 ± 0.7 kcal/mol  ([1,5] hydrogen shift)
* C=C1[S+]=CC=C1C=C=C[O-], barrier 67.2 ± 2.1 kcal/mol  ([1,4] hydrogen shift)